Isomers, calculated energies in kJ/mol (electronic energies, gas phase; best shapes found; ±3 kJ/mol)

C/C=C(\C)C[SiH](N)CC < CCC(=N)C[SiH](C)CC < C/C=C(\N)C[SiH](C)CC < C=C(N)[C@@H](C)[Si@@H](C)CC < C/C=C(\[NH3+])[CH-][SiH](C)CC
0, 41, 57, 66, 292

OCCC1CC=CS1 < OCCC/C=C\C=S < OCC/C=C/CC=S < OC/C=C/C/C=C\S < OCCC1CC[C]S1
0, 66, 85, 88, 173